Loss of carbon dioxide, calculated (gas phase, electronic energies; products apart; closed-shell steps only)

(barrier, reaction energy; kcal/mol)
O=C(O)CC1=NOCC1 | C=C1CCON1.O=C=O | 31.7 ± 0.7 | 12.0 ± 0.6
O=C1OOCC1Cl | O=C=O.O=CCCl | 32.6 ± 2.1 | -70.2 ± 0.5
C=C1NOC(=O)O1 | O=C1CN1.O=C=O | 34.2 ± 0.5 | -24.5 ± 0.5
C=C1[C@H](C(=O)O)[C@@H](C)N[C@@H]1C | CC1=C[C@@H](C)N[C@@H]1C.O=C=O | 40.6 ± 0.8 | -6.7 ± 0.8
C=C1[C@H](C(=O)O)[C@@H](C)N[C@@H]1C | C=C1C[C@@H](C)N[C@@H]1C.O=C=O | 76.3 ± 0.8 | -3.9 ± 0.8
COC(=O)C1=NOCC1 | CC1=NOCC1.O=C=O | 85.3 ± 0.7 | -20.3 ± 0.6